[3+2] cycloaddition, calculated (gas phase, electronic energies; relative to the pair in contact; ±0.7 kcal/mol)

(barrier, reaction energy; kcal/mol)
N#C/C=C/CF.[N-]=[N+]=[N-]>>N#C[C@@H]1N=N[N-][C@H]1CF  14.8  -4.6
N#C/C=C/CF.[N-]=[N+]=[N-]>>N#C[C@@H]1[N-]N=N[C@H]1CF  14.8  -4.6
C=CC#N.[N-]=[N+]=[N-]>>N#CC1CN=N[N-]1  18.6  -0.2
C=CC#N.[N-]=[N+]=[N-]>>C=Cc1nn[n-]n1  30.8  -20.1
N#C/C=C/C1CO1.[N-]=[N+]=[N-]>>N#C[C@@H]1[N-]N=N[C@H]1[C@H]1CO1  19.1  -1.2
N#C/C=C/CF.[N-]=[N+]=[N-]>>FC/C=C/c1nn[n-]n1  31.2  -21.5